Easiest reactions found, calculated (electronic energies, gas phase; reactants and products apart; closed-shell steps only)

C=C=C1OC=C(O)[SiH2]C1=O
* C#CC1=C(O)[SiH2]C(O)=CO1, energy change -5.1 ± 0.7 kcal/mol; barrier 33.8 ± 0.7 kcal/mol  ([1,5] hydrogen shift)
* C=CC1(C#[O+])OC=C(O)[SiH-]1, energy change +23.9 ± 0.7 kcal/mol; barrier 52.2 ± 0.7 kcal/mol
* C=C=C1OCC(=O)[SiH2]C1=O, energy change -5.9 ± 0.7 kcal/mol; barrier 63.1 ± 0.7 kcal/mol  ([1,3] hydrogen shift)
* C=C[C@@]12O[C@@H]1C(=O)[SiH2]C2=O, energy change -18.1 ± 0.7 kcal/mol; barrier 73.3 ± 0.7 kcal/mol

* * *

C=C(Cl)[C@@H](S)[C@@H](CF)NCC
* C/C(Cl)=C/S.CCN/C=C\F, energy change +17.0 ± 0.8 kcal/mol; barrier 57.9 ± 0.8 kcal/mol
* C=C=C(S)C(CF)NCC.Cl, energy change +28.9 ± 0.8 kcal/mol; barrier 72.3 ± 0.8 kcal/mol  (loss of hydrogen chloride)
* C=C(Cl)C=S.CCNCCF, energy change +20.8 ± 0.8 kcal/mol; barrier 72.4 ± 0.9 kcal/mol
* C#C[C@@H](S)[C@@H](CF)NCC.Cl, energy change +33.3 ± 0.8 kcal/mol; barrier 73.8 ± 0.8 kcal/mol  (loss of hydrogen chloride)
* C=C(Cl)C(S)/C=C\F.CCN, energy change +19.6 ± 0.8 kcal/mol; barrier 78.2 ± 0.8 kcal/mol
* C.C=N[C@H](CF)[C@H](S)C(=C)Cl, energy change +17.8 ± 0.8 kcal/mol; barrier 88.8 ± 2.1 kcal/mol  (loss of methane)
* C[C@H]1C[C@@H](Cl)[C@@H](S)[C@@H](CF)N1, energy change -26.6 ± 0.8 kcal/mol; barrier 101.8 ± 0.9 kcal/mol

* * *

NCCCCC1=CC1O
* C=C(C=O)CCCCN, energy change -40.0 ± 0.6 kcal/mol; barrier 37.7 ± 0.7 kcal/mol
* NCCCC/C=C/C=O, energy change -39.6 ± 0.6 kcal/mol; barrier 37.9 ± 0.6 kcal/mol
* C=CCCC1=CC1O.N, energy change +14.1 ± 0.6 kcal/mol; barrier 72.9 ± 0.7 kcal/mol  (loss of ammonia)
* NCCCC/C=C\C=O, energy change -37.2 ± 0.6 kcal/mol; barrier 77.6 ± 0.7 kcal/mol
* C=N.CCCC1=CC1O, energy change +20.8 ± 0.6 kcal/mol; barrier 85.7 ± 2.1 kcal/mol

* * *

C=CCC(C)C(C)(C)F
* C=CCC(C)C(=C)C.F, energy change +17.8 ± 0.6 kcal/mol; barrier 57.9 ± 0.6 kcal/mol  (loss of hydrogen fluoride)
* C=CC.C=CC(C)(C)F, energy change +24.5 ± 0.6 kcal/mol; barrier 61.5 ± 0.6 kcal/mol  (loss of propene)
* CC(C1CC1)C(C)(C)F, energy change +5.9 ± 0.6 kcal/mol; barrier 77.8 ± 2.1 kcal/mol
* C[C@@H]1CCCC[C@]1(C)F, energy change -21.9 ± 0.6 kcal/mol; barrier 114.4 ± 0.7 kcal/mol

* * *

C=C(C)NO.C=NC[SiH3]
* C/C(CCNC[SiH3])=N\O, energy change -32.6 ± 0.6 kcal/mol; barrier 20.0 ± 0.6 kcal/mol  (addition)
* C=C(CCNC[SiH3])NO, energy change -16.4 ± 0.6 kcal/mol; barrier 32.5 ± 0.6 kcal/mol  (addition)
* C=C(C)N(O)CNC[SiH3], energy change -15.9 ± 0.6 kcal/mol; barrier 47.1 ± 0.6 kcal/mol  (addition)

* * *

CC/C=C1/C(Br)=CCPC1N
* CCCC1=C(Br)C=CPC1N, energy change -1.5 ± 0.8 kcal/mol; barrier 57.5 ± 0.8 kcal/mol  ([1,5] hydrogen shift)

* * *

N=CCN(O)Br.O=COCBr
* N=CCN(Br)OC=O.OCBr, energy change +3.7 ± 0.8 kcal/mol; barrier 44.9 ± 0.8 kcal/mol

* * *

COC(=O)C(C)=C=C=CO
* COC(=O)C(C)=C=CC=O, energy change -16.6 ± 0.4 kcal/mol; barrier 47.8 ± 0.5 kcal/mol  ([1,3] hydrogen shift)
* COC(O)C#CC(C)=C=O, energy change +18.4 ± 0.4 kcal/mol; barrier 74.2 ± 0.5 kcal/mol  ([1,5] shift of a group)

* * *

CCC1=CSCC(CCl)C1
* CC[C@]1(C=S)C[C@H](CCl)C1, energy change +23.0 ± 0.7 kcal/mol; barrier 73.9 ± 2.1 kcal/mol  ([1,3] shift of a group)
* C/C=C(/C=S)CC(C)CCl, energy change +13.7 ± 0.7 kcal/mol; barrier 75.3 ± 2.1 kcal/mol
* C=C(CCl)CC(C=S)CC, energy change +23.2 ± 0.7 kcal/mol; barrier 80.2 ± 0.7 kcal/mol
* CC/C(C=S)=C/C(C)CCl, energy change +17.6 ± 0.7 kcal/mol; barrier 93.5 ± 2.1 kcal/mol

* * *

C=C(O)C(=S)Cl
* OC1=C(Cl)SC1, energy change +10.0 ± 0.4 kcal/mol; barrier 37.8 ± 0.4 kcal/mol  (ring closure (ring of 4))
* O=C1CC1(S)Cl, energy change +26.3 ± 0.4 kcal/mol; barrier 43.6 ± 0.4 kcal/mol
* C=C([O-])C#[S+].Cl, energy change +54.5 ± 0.4 kcal/mol; barrier 44.2 ± 0.4 kcal/mol  (loss of hydrogen chloride)
* CC(=O)C(=S)Cl, energy change -3.6 ± 0.4 kcal/mol; barrier 66.7 ± 0.4 kcal/mol  ([1,3] hydrogen shift)
* C#CC(=S)Cl.O, energy change +37.3 ± 0.4 kcal/mol; barrier 87.3 ± 0.5 kcal/mol  (loss of water)

* * *

C#CN(C)C1(C)CCC1
* C=C=NC.CC1=CCC1, energy change +9.0 ± 0.6 kcal/mol; barrier 52.3 ± 0.7 kcal/mol
* C=C1CCC1.C=C=NC, energy change +9.7 ± 0.6 kcal/mol; barrier 53.5 ± 0.6 kcal/mol
* C=[C-][N+](=C)C1(C)CCC1, energy change +25.6 ± 0.6 kcal/mol; barrier 62.9 ± 0.6 kcal/mol  ([1,4] hydrogen shift)
* C=C1[C@@H]2CC[C@]2(C)N1C, energy change -19.1 ± 0.6 kcal/mol; barrier 84.5 ± 2.1 kcal/mol

* * *

O=NC1=CSSS1
* N1=C2SSSC2O1, energy change +4.7 ± 0.5 kcal/mol; barrier 24.0 ± 0.5 kcal/mol  (ring closure (ring of 4))
* [O-][N+]1=C2SSSC21, energy change +29.9 ± 0.6 kcal/mol; barrier 33.6 ± 0.6 kcal/mol  (ring closure (ring of 3))
* O=NSSC=C=S, energy change +9.6 ± 0.5 kcal/mol; barrier 33.8 ± 2.1 kcal/mol
* O=NC1(C=S)SS1, energy change +17.3 ± 0.5 kcal/mol; barrier 49.0 ± 2.1 kcal/mol  ([1,3] shift of a group)